Calculated reactions (gas phase, electronic energies; reactants and products apart; closed-shell steps only)

C[C@H]1[C@@H]2CC[S:1][C@@:2]1([OH:3])ON2 → C[C@H]1[C@H](CC[SH:1])NO[C:2]1=[O:3] (rearrangement): broken S1–C2, O3–H4; formed S1–H4; barrier 44 ± 1 kcal/mol, energy change -6 ± 1 kcal/mol

C[C@@H]1[C@H]2CCS[C@:1]1([OH:2])[O:3]N2 → C[C@@H]1[C@H](N[OH:3])CCS[C:1]1=[O:2] (rearrangement): broken C1–O3, O2–H4; formed O3–H4; barrier 46 ± 1 kcal/mol, energy change -2 ± 1 kcal/mol

C[C@H:1]1[C@@H]2CCS[C@@:2]1([OH:3])ON2 → C[CH2:1]C1CCS[C:2](=[O:3])ON1 (rearrangement): broken C1–C2, O3–H4; formed C1–H4; barrier 85 ± 1 kcal/mol, energy change -2 ± 1 kcal/mol

---

OC[C:1]1([Cl:2])C[BH:4][CH2:3]1 → OC[C:1](C[BH:4][Cl:2])=[CH2:3] (rearrangement): broken C1–Cl2, C3–B4; formed Cl2–B4; barrier 18 ± 1 kcal/mol, energy change -28 ± 1 kcal/mol

O[CH2:1][C:2]1([Cl:3])C[BH:4]C1 → [ClH:3].[OH+]=[CH:1][C:2]12C[BH-:4]1C2 (loss of hydrogen chloride): broken C1–H5, C2–Cl3; formed C2–B4, Cl3–H5; barrier 50 ± 1 kcal/mol, energy change +16 ± 1 kcal/mol

---

CC(O)ON[OH:3].c1s[nH]ooc1[CH:2]=[CH2:1] → C[C@H](O)ON[O:3][C@@H:2](c1cs[nH]oo1)[CH3:1] (addition): broken O3–H4; formed C1–H4, C2–O3; barrier 46 ± 1 kcal/mol, energy change -18 ± 1 kcal/mol

C(c1oo[nH]s[cH:2]1)=[CH2:1].ONOC(O)[CH3:3] → ONOC(O)[CH2:3][CH2:1]/C=C1/OONS[CH2:2]1 (addition): broken C3–H4; formed C1–C3, C2–H4; barrier 65 ± 1 kcal/mol, energy change -24 ± 1 kcal/mol

---

CCC(O)(O)[PH2:3].CC[C:1](O)=[C:2]=N → CCC(O)(O)[PH:3][CH:1](O)CC.[NH+]#[C-:2] (exchange): broken C1–C2, P3–H4; formed C1–P3, C1–H4; barrier 49 ± 2 kcal/mol, energy change -13 ± 1 kcal/mol

CCC([OH:1])=[C:2]=N.OC(O)(P)C[CH3:3] → CC/C([OH2+:1])=[C:2](\[NH-])[CH2:3]CC(O)(O)P (addition): broken C3–H4; formed O1–H4, C2–C3; barrier 70 ± 1 kcal/mol, energy change +26 ± 1 kcal/mol

CC[C:1](O)=[C:2]=[NH:3].C[CH2:4]C(O)(O)P → CC[C@:1]1(O)[C@H:2]([C@@H:4](C)C(O)(O)P)[NH:3]1 (two become one): broken C4–H5; formed C1–N3, C2–C4, C2–H5; barrier 71 ± 1 kcal/mol, energy change -26 ± 1 kcal/mol

---

CCC(C)(C)[C:1](=[S:2])[C:3](=O)[F:4] → CCC(C)(C)[C:1]1([F:4])[S:2][C:3]1=O (rearrangement): broken C3–F4; formed C1–F4, S2–C3; barrier 45 ± 1 kcal/mol, energy change +12 ± 1 kcal/mol

CC[C:1](C)([CH3:2])[C:3](=S)C(F)=[O:4] → CC[C:1](C)=[CH2:2].FC(=[C:3]=S)[OH:4] (fragmentation): broken C1–C3, C2–H5; formed O4–H5; barrier 76 ± 1 kcal/mol, energy change +62 ± 1 kcal/mol

CC(C)(C[CH3:1])C(C(F)=[O:3])=[S:2] → CC1(C)C[CH2:1][S:2]/C1=C(\F)[OH:3] (rearrangement): broken C1–H4; formed C1–S2, O3–H4; barrier 83 ± 1 kcal/mol, energy change +2 ± 1 kcal/mol

---

CC/[CH:1]=C/C(C)=[N:2]/C → CC[CH:1]1C=C(C)[N:2]1C (ring closure (ring of 4)): formed C1–N2; barrier 45 ± 1 kcal/mol, energy change +15 ± 1 kcal/mol

CC/C=[CH:1]/C(C)=[N:2]/C → CCC=[C:1]=C(C)[NH:2]C ([1,3] hydrogen shift): broken C1–H3; formed N2–H3; barrier 64 ± 1 kcal/mol, energy change +18 ± 1 kcal/mol

CC/[CH:1]=C/C(C)=N/[CH3:2] → CC[CH2:1]/C=C(/C)N=[CH2:2] ([1,5] hydrogen shift): broken C2–H3; formed C1–H3; barrier 71 ± 1 kcal/mol, energy change +4 ± 1 kcal/mol

CC(/C=C/[CH2:1]C)=[N:2]\C → C/C(=C\C=[CH:1]/C)[NH:2]C ([1,5] hydrogen shift): broken C1–H3; formed N2–H3; barrier 80 ± 1 kcal/mol, energy change +1 ± 1 kcal/mol

CC/[CH:1]=C/C(C)=N/[CH3:2] → CC[CH2:1]/C=C(\C)N=[CH2:2] ([1,5] hydrogen shift): broken C2–H3; formed C1–H3; barrier 87 ± 1 kcal/mol, energy change +4 ± 1 kcal/mol